Computed reactions and barriers (gas phase, electronic energies; relative to separate molecules; machine-learned potential, ±0.8 kcal/mol)

COC(C)(O)[NH2:1].O=[C:2]1SS[O:3]1 → COC(C)(O)[NH:1][C:2](=O)SS[OH:3] (two become one): broken N1–H4, C2–O3; formed N1–C2, H4–O3; activation energy 24.2 kcal/mol   energy change -32.8 kcal/mol